Calculated reactions (gas phase, no zero-point energy; reactants and products apart; closed-shell steps only)

reactant: C=CC(Cl)C1=C(C)[CH2:1][PH:2]1
product: C=CC(Cl)C(C(C)=[CH2:1])=[PH:2]
bonds: broken C1-P2
barrier: 1.32 ± 0.03 eV
reaction energy: 0.26 ± 0.03 eV

reactant: C=C[CH:1](C1=C(C)[CH2:3][PH:4]1)[Cl:2]
product: C=C/[CH:1]=C(\C(C)=[CH2:3])[PH:4][Cl:2]
bonds: broken C1-Cl2, C3-P4; formed Cl2-P4
barrier: 1.86 ± 0.03 eV
reaction energy: -0.71 ± 0.03 eV

reactant: C=C[C:1]1([OH:2])[BH-:3](C)[S+:4]1NC
product: C=C[CH:1]([B:3](C)[OH:2])[S:4]NC
bonds: broken C1-O2, B3-S4, B3-H5; formed C1-H5, O2-B3
barrier: 3.76 ± 0.03 eV
reaction energy: -1.84 ± 0.03 eV

reactant: C=C(C)[C@@H]1C(=O)[NH:2]C(=[O:1])[C@@H]1C1CC1
product: C=C(C)[C@@H]1C(=O)[N:2]=C([OH:1])[C@@H]1C1CC1
bonds: broken N2-H3; formed O1-H3
barrier: 2.34 ± 0.04 eV
reaction energy: 0.69 ± 0.04 eV

reactant: C=C(C)[C@@H]1C(=O)NC(=O)[C@@H:1]1[CH:2]1C[CH2:3]1
product: C=C(C)C1C(=O)NC(=O)/[C:1]1=[CH:2]\C[CH3:3]
bonds: broken C1-H4, C2-C3; formed C3-H4
barrier: 3.57 ± 0.10 eV
reaction energy: -0.52 ± 0.04 eV

reactant: C=C(C)[C:1]#CC1=C([CH3:2])C1
product: C=C(C)[CH:1]=C=C1CC1=[CH2:2]
bonds: broken C2-H3; formed C1-H3
barrier: 2.34 ± 0.02 eV
reaction energy: -0.04 ± 0.02 eV

reactant: C=C(C)C#CC1=[C:1]([CH3:2])[CH2:3]1
product: C=C(C)C#CC([CH:1]=[CH2:2])=[CH2:3]
bonds: broken C1-C3, C2-H4; formed C1-H4
barrier: 2.90 ± 0.02 eV
reaction energy: -1.25 ± 0.02 eV

reactant: CNCC1C[NH:1]1.CS[C:2]1=[C:3](Cl)C1
product: CNC[C@H]1C[N:1]1[C@:3]1(Cl)C[C@H:2]1SC
bonds: broken N1-H4; formed N1-C3, H4-C2
barrier: 3.52 ± 0.04 eV
reaction energy: -1.87 ± 0.04 eV

reactant: C[C@@]1(O)C[C@H:2]([SH:3])[CH2:1]1
product: CC(O)(C[CH:2]=[S:3])[CH3:1]
bonds: broken C1-C2, S3-H4; formed C1-H4
barrier: 2.96 ± 0.02 eV
reaction energy: -0.20 ± 0.02 eV

reactant: C[C@:1]1([OH:2])C[C@@H](S)[CH2:3]1
product: C[C:1](CC(S)[CH3:3])=[O:2]
bonds: broken C1-C3, O2-H4; formed C3-H4
barrier: 3.26 ± 0.02 eV
reaction energy: -0.75 ± 0.02 eV

reactant: S[C@H]1C[C@@:2]([CH3:1])([OH:3])C1
product: SC1C[C:2](=[O:3])C1.[CH4:1]
bonds: broken C1-C2, O3-H4; formed C1-H4
barrier: 3.90 ± 0.02 eV
reaction energy: 0.43 ± 0.02 eV